Computed reactant, transition state and product (electronic energies, gas phase; ±0.6 kcal/mol)

Cc1occ(O)c1ON → CC1=C(ON)C(=O)CO1 ([1,3] hydrogen shift)

Reactant (Å):
C 1.58 1.50 -1.06
C 0.41 0.63 -0.82
O -0.63 0.71 -1.70
C -1.59 -0.18 -1.29
C -1.17 -0.81 -0.17
O -1.77 -1.77 0.60
C 0.12 -0.29 0.13
O 0.95 -0.70 1.13
N 0.33 -0.40 2.41
H 1.31 2.56 -0.98
H 2.00 1.33 -2.05
H 2.34 1.28 -0.31
H -2.48 -0.24 -1.89
H -2.62 -1.99 0.22
H -0.06 -1.29 2.70
H 1.14 -0.24 3.00

Transition state (Å), 66 kcal/mol above it:
C 1.32 1.60 -0.91
C 0.26 0.58 -0.78
O -0.82 0.72 -1.56
C -1.72 -0.33 -1.18
C -1.10 -1.01 -0.09
O -1.96 -1.68 0.60
C 0.21 -0.50 0.08
O 1.16 -0.84 0.98
N 0.66 -0.50 2.32
H 0.91 2.59 -0.70
H 1.72 1.60 -1.92
H 2.12 1.38 -0.21
H -2.03 -0.91 -2.04
H -2.67 -0.81 -0.15
H 0.22 -1.36 2.64
H 1.53 -0.43 2.84

Product (Å), at -9 kcal/mol:
C 1.33 1.56 -0.98
C 0.24 0.61 -0.71
O -0.84 0.69 -1.52
C -1.79 -0.30 -1.07
C -1.11 -1.05 0.06
O -1.56 -1.99 0.68
C 0.16 -0.38 0.21
O 1.14 -0.74 1.08
N 0.58 -0.68 2.43
H 0.97 2.58 -0.86
H 1.68 1.45 -2.01
H 2.16 1.39 -0.30
H -2.02 -0.96 -1.91
H -2.69 0.20 -0.73
H 0.16 -1.60 2.55
H 1.42 -0.67 2.99

Bond lengths, start to saddle to product (Å; atoms in order): O6-H14 0.96, 1.35, 2.84; C4-H14 2.57, 1.48, 1.09


[O-]C(O)c1ccc(C(F)(F)F)cc1 → O=CC1(O)C=C[C-](C(F)(F)F)C=C1 ([1,2] shift of a group)

Reactant (Å):
C -0.58 0.16 2.63
O -1.82 0.47 2.89
C -0.25 0.03 1.13
C 1.05 -0.16 0.67
C 1.32 -0.30 -0.68
C 0.27 -0.24 -1.60
C 0.53 -0.43 -3.05
F -0.32 0.25 -3.83
F 0.41 -1.73 -3.43
F 1.77 -0.06 -3.41
C -1.04 -0.05 -1.15
C -1.29 0.08 0.21
H -0.20 -0.77 3.12
H 1.86 -0.18 1.39
H 2.33 -0.43 -1.04
H -1.85 -0.00 -1.87
H -2.28 0.24 0.61
O 0.37 1.20 3.14
H -0.28 1.83 3.46

Transition state (Å), 21 kcal/mol above it:
C -0.58 -0.23 2.73
O -1.71 -0.32 3.17
C -0.21 0.09 1.32
C 1.02 -0.44 0.82
C 1.26 -0.52 -0.53
C 0.27 -0.17 -1.47
C 0.52 -0.34 -2.91
F -0.35 0.34 -3.68
F 0.44 -1.63 -3.34
F 1.76 0.05 -3.28
C -1.01 0.17 -0.99
C -1.27 0.24 0.36
H 0.30 -0.41 3.38
H 1.79 -0.72 1.52
H 2.22 -0.87 -0.89
H -1.81 0.34 -1.69
H -2.26 0.45 0.72
O 0.24 1.70 2.03
H -0.60 2.17 1.95

Product (Å), at +17 kcal/mol:
C -0.48 -0.47 2.70
O -1.52 -1.02 2.98
C -0.18 0.32 1.44
C 1.06 -0.21 0.82
C 1.20 -0.36 -0.54
C 0.15 -0.11 -1.43
C 0.29 -0.38 -2.86
F -0.51 0.39 -3.63
F -0.02 -1.66 -3.24
F 1.55 -0.20 -3.32
C -1.11 0.21 -0.87
C -1.30 0.36 0.47
H 0.40 -0.54 3.38
H 1.90 -0.42 1.48
H 2.16 -0.68 -0.93
H -1.97 0.33 -1.53
H -2.29 0.56 0.87
O 0.07 1.66 2.04
H 0.58 2.12 1.36

Bond lengths, start to saddle to product (Å; atoms in order): C1-O18 1.50, 2.21, 2.30; C3-O18 2.40, 1.81, 1.50


O[C@@H]1C(F)=COC[C@@H]1P → C=CP.O=C/C(F)=C/O (retro-[4+2] cycloaddition)

Reactant (Å):
O 0.61 -2.05 -0.42
C 0.47 -0.92 0.42
C -0.92 -0.81 0.96
F -1.43 -1.97 1.43
C -1.66 0.29 0.95
O -1.20 1.50 0.51
C 0.22 1.53 0.38
C 0.76 0.34 -0.39
P -0.07 0.22 -2.07
H 0.20 -2.80 0.01
H 1.18 -1.00 1.25
H -2.69 0.31 1.29
H 0.44 2.47 -0.13
H 0.65 1.56 1.38
H 1.83 0.46 -0.51
H 0.98 -0.48 -2.71
H 0.40 1.49 -2.51

Transition state (Å), 48 kcal/mol above it:
O 1.07 -2.03 0.06
C 0.49 -0.97 0.66
C -0.89 -0.97 0.92
F -1.61 -1.99 0.37
C -1.50 0.15 1.41
O -0.76 1.15 1.72
C 0.27 1.77 0.15
C 0.75 0.67 -0.57
P -0.18 0.21 -2.07
H 0.39 -2.57 -0.34
H 1.12 -0.48 1.39
H -2.59 0.23 1.43
H -0.61 2.30 -0.19
H 0.94 2.34 0.78
H 1.82 0.50 -0.55
H 0.45 -1.04 -2.32
H 0.61 0.88 -3.03

Product (Å), at +19 kcal/mol:
O 0.81 -2.50 0.26
C 0.24 -1.45 0.86
C -1.08 -1.25 0.95
F -1.91 -2.17 0.39
C -1.74 -0.12 1.59
O -1.14 0.77 2.16
C 0.62 2.22 -0.06
C 1.16 1.43 -1.00
P 0.09 0.58 -2.20
H 0.11 -3.07 -0.10
H 0.92 -0.73 1.28
H -2.83 -0.12 1.51
H -0.45 2.37 -0.00
H 1.23 2.72 0.68
H 2.23 1.29 -1.03
H 0.66 -0.71 -2.08
H 0.84 0.88 -3.37

Changing bonds at start, saddle and product (Å; atoms numbered as listed): C2-C8 1.53, 2.07, 3.55; O6-C7 1.43, 1.99, 3.18